Lowest calculated barriers found (electronic energies, gas phase; reactants and products apart; closed-shell steps only; ±0.5 kcal/mol)

**C/C(O)=C/C[SiH3]**

| product | reaction energy (kcal/mol) | barrier (kcal/mol) | kind |
|---|---|---|---|
| C=CC(C)(O)[SiH3] | 11 | 54 | [1,3] shift of a group |
| C=CC(C)=O.[SiH4] | 21 | 58 |  |
| C[C@@H](O)[C@@H]1C[SiH2]1 | 14 | 61 |  |
| C/C=C(/C)O[SiH3] | -20 | 62 |  |
| CC(=O)CC[SiH3] | -9 | 64 | [1,3] hydrogen shift |
| C=C=CC[SiH3].O | 31 | 83 | loss of water |
| C.O=C=CC[SiH3] | 18 | 91 | loss of methane |

---

**CC/C(F)=N/C.NOC1=CNC1**

| product | reaction energy (kcal/mol) | barrier (kcal/mol) | kind |
|---|---|---|---|
| CC[C@@](F)(NC)[C@]1(ON)C=NC1 | -23 | 30 | addition |
| CC[C@@H](F)N(C)[C@@H]1NC=C1ON | -14 | 53 | addition |

---

**C=C(C)C=C=C(C)SC**

| product | reaction energy (kcal/mol) | barrier (kcal/mol) | kind |
|---|---|---|---|
| C=C(C)CC#CC.C=S | 32 | 47 |  |
| C=C(C)/C=C\C(=C)SC | -6 | 68 | [1,3] hydrogen shift |
| CC/C(C)=C\C#CSC | 3 | 82 | [1,5] shift of a group |

---

**CCC1=C(COC)C1C**

| product | reaction energy (kcal/mol) | barrier (kcal/mol) | kind |
|---|---|---|---|
| C=C1/C(=C\C)C1C.CO | 10 | 64 | loss of methanol |
| C.CCC1=CC/1=C/OC | 25 | 87 | loss of methane |
| C.CCC1=CC/1=C\OC | 25 | 90 | loss of methane |